CC(=O)CF with 11 partners: lowest calculated barriers found (electronic energies, gas phase; relative to separate molecules; closed-shell steps only; ±0.6 kcal/mol)

| partner | products | barrier (kcal/mol) | reaction energy (kcal/mol) |
|---|---|---|---|
| hydrazine | CC(O)(CF)NN | 27 | -14 |
| acetic acid | CC(=O)OC(C)(O)CF | 8 | -11 |
| N,N-dimethylvinylamine | C=C(CF)OC(C)N(C)C | 28 | -4 |
| hydrogen cyanide | C=C(CF)OC=N | 41 | +4 |
| methyl vinyl ether | COC(C)O/C(C)=C\F | 39 | -6 |
| methanethiol | CSC(C)(O)CF | 35 | -13 |
| pyridine | C/C(=C\F)OC1C=CC=CN1 | 38 | +23 |
| nitrone | CN1COC(C)(CF)O1 | 9 | -17 |
| imidazole | C[C@@](O)(CF)[C@H]1C=NC=N1 | 39 | +1 |
| dimethylamine | CN(C)C(C)(O)CF | 26 | -12 |
| trimethylamine | C[C@@H]([O-])[C@H](F)[N+](C)(C)C | 61 | +32 |